Easiest reactions found, calculated (gas phase, electronic energies; reactants and products apart; closed-shell steps only)

Start: N=C=NCC(N)=O.O
- NC(=O)C/N=C(/N)O: barrier 38.2 ± 0.6 kcal/mol, ΔE -26.0 ± 0.6 kcal/mol
- N=C=NCC(N)(O)O: barrier 40.2 ± 0.6 kcal/mol, ΔE 2.6 ± 0.6 kcal/mol
- N=C(O)NCC(N)=O: barrier 43.9 ± 0.6 kcal/mol, ΔE -23.8 ± 0.6 kcal/mol
Start: NC(=O)C1=CC(=O)NC1=O.Oc1ccccc1
- NC(=O)[C@]12C(=O)NC(=O)[C@H]1[C@H]1C=C[C@@H]2C(O)=C1: barrier 21.3 ± 1.2 kcal/mol, ΔE -3.6 ± 1.2 kcal/mol
Start: C1=CCC=C1.COC1=CC(=O)NC1=O
- CO[C@]12C(=O)NC(=O)[C@H]1[C@H]1C=C[C@@H]2C1: barrier 15.6 ± 1.0 kcal/mol, ΔE -26.1 ± 1.0 kcal/mol
- COC1(C2=CC=CC2)C=C(O)NC1=O: barrier 89.6 ± 1.0 kcal/mol, ΔE 3.0 ± 1.0 kcal/mol
Start: C=CC(=C)OC.N=C=NCN
- COC1=CCN(CN)C(=N)C1: barrier 34.7 ± 0.8 kcal/mol, ΔE -37.8 ± 0.8 kcal/mol
- C=C(CCN(C#N)CN)OC: barrier 35.4 ± 0.8 kcal/mol, ΔE -20.8 ± 0.8 kcal/mol
- C=CC(C)(N=C=NCN)OC: barrier 36.2 ± 0.8 kcal/mol, ΔE -12.9 ± 0.8 kcal/mol
- C=CC(CN(C#N)CN)OC: barrier 46.0 ± 0.8 kcal/mol, ΔE -13.6 ± 0.8 kcal/mol
Start: N#CCN=C=N.NO
- N=C=NCC(=N)NO: barrier 49.0 ± 0.6 kcal/mol, ΔE -15.3 ± 0.6 kcal/mol
- N=C=NCC(=N)ON: barrier 49.9 ± 0.6 kcal/mol, ΔE -14.8 ± 0.6 kcal/mol
Start: O=C1C=C(S)C(=O)N1.S
- O=C1NC(O)(S)C=C1S: barrier 35.3 ± 0.7 kcal/mol, ΔE 4.0 ± 0.6 kcal/mol
- NC(=O)/C=C(/S)C(=O)S: barrier 41.0 ± 0.6 kcal/mol, ΔE 6.5 ± 0.6 kcal/mol
- O=C1CC(S)(S)C(=O)N1: barrier 45.3 ± 2.1 kcal/mol, ΔE -13.7 ± 0.6 kcal/mol
- O=C1NC(O)=CC1(S)S: barrier 51.3 ± 0.7 kcal/mol, ΔE 9.1 ± 0.6 kcal/mol
- O=C1NC(=O)[C@H](S)[C@H]1S: barrier 54.6 ± 0.7 kcal/mol, ΔE -14.0 ± 0.6 kcal/mol
Start: CN(C)CN=C=N.[SiH4]
- CN(C)CN([SiH3])C=N: barrier 35.8 ± 0.6 kcal/mol, ΔE -41.3 ± 0.6 kcal/mol
- CN(C)CN=C=N[SiH3].[H][H]: barrier 48.1 ± 0.6 kcal/mol, ΔE -13.3 ± 0.6 kcal/mol
Start: C=C(N)CCCl.SC1=CSC1
- C[C@](N)(CCCl)[C@H]1SCC1=S: barrier 10.1 ± 0.8 kcal/mol, ΔE -27.3 ± 0.8 kcal/mol
- N=C(CCCl)CC1(S)CSC1: barrier 28.2 ± 0.8 kcal/mol, ΔE -27.3 ± 0.8 kcal/mol
- N[C@H](CCCl)C[C@H]1SCC1=S: barrier 28.6 ± 0.8 kcal/mol, ΔE -24.9 ± 0.8 kcal/mol
- N/C(=C\CCl)C[C@H]1SC[C@@H]1S: barrier 29.4 ± 0.8 kcal/mol, ΔE -30.1 ± 0.8 kcal/mol
Start: CCC1=NNCO1
- CCC1[N-][NH+]=CO1: barrier 63.8 ± 0.5 kcal/mol, ΔE 30.0 ± 0.5 kcal/mol
- CCC1=[NH+][N-]CO1: barrier 66.7 ± 0.5 kcal/mol, ΔE 29.8 ± 0.5 kcal/mol
- C/C=C1/NNCO1: barrier 78.5 ± 0.5 kcal/mol, ΔE 19.5 ± 0.5 kcal/mol
- C/C=C1\NNCO1: barrier 82.0 ± 0.5 kcal/mol, ΔE 13.1 ± 0.5 kcal/mol
Start: C#CCN=C=N.C=P
- C#CCN(C#N)PC: barrier 14.8 ± 0.6 kcal/mol, ΔE -37.2 ± 0.6 kcal/mol
- C#CCN(C#N)CP: barrier 23.5 ± 0.6 kcal/mol, ΔE -21.9 ± 0.6 kcal/mol
- C#C/C=N/C(=N)PC: barrier 23.6 ± 0.6 kcal/mol, ΔE -26.8 ± 0.6 kcal/mol
- C#CCN=C=NPC: barrier 34.9 ± 0.6 kcal/mol, ΔE -34.4 ± 0.6 kcal/mol
Start: CSC1=CC(=O)NC1=O.N
- CSC1=CC(=O)NC1(N)O: barrier 39.3 ± 0.7 kcal/mol, ΔE 1.6 ± 0.7 kcal/mol
- CSC1=CC(N)(O)NC1=O: barrier 42.8 ± 0.7 kcal/mol, ΔE 4.0 ± 0.7 kcal/mol
- CS/C(=C/C(N)=O)C(N)=O: barrier 47.1 ± 0.7 kcal/mol, ΔE -4.8 ± 0.7 kcal/mol
- CSC1(N)C=C(O)NC1=O: barrier 75.9 ± 0.7 kcal/mol, ΔE 9.6 ± 0.7 kcal/mol
Start: C=C=C(Cl)N=C.CC/C(S)=C\N
- C#C[C@](Cl)(N=C)[C@@H](N)[C@@H](S)CC: barrier 31.1 ± 0.8 kcal/mol, ΔE -17.1 ± 0.8 kcal/mol
- C=C[C@](Cl)(N=C)[C@@](S)(C=N)CC: barrier 31.3 ± 0.8 kcal/mol, ΔE -33.5 ± 0.8 kcal/mol
- C=C(S/C(=C/N)CC)/C(Cl)=N/C: barrier 37.0 ± 0.9 kcal/mol, ΔE -47.1 ± 0.8 kcal/mol
- C=C([SH+]/C(=C/[NH-])CC)/C(Cl)=N/C: barrier 37.0 ± 0.8 kcal/mol, ΔE 1.2 ± 0.8 kcal/mol